Calculated reactions (gas phase, no zero-point energy)

Start: CC/C(C)=C(/CO)NC

| product | barrier (kcal/mol) |
|---|---|
| CCC(C)/C(C[O-])=[NH+]/C | 47.3 ± 0.6 |
| C=C(NC)C(C)(O)CC | 67.5 ± 0.6 |
| C=C(CC)C(=C)NC.O | 68.8 ± 0.7 |
| C=O.CC/C(C)=C\NC | 99.3 ± 0.6 |

Start: COC1C=C(F)C(F)=NN1

| product | barrier (kcal/mol) |
|---|---|
| CO/C=C/C(F)=C(/F)N=N | 36.7 ± 0.7 |
| CO.Fc1ccnnc1F | 44.6 ± 0.7 |
| C=O.FC1=NNC=CC1F | 46.9 ± 0.7 |
| CO[C-]1C=C(F)C(F)N=[NH+]1 | 50.4 ± 0.7 |
| COC1CC(F)=C(F)N=N1 | 57.3 ± 0.7 |
| C=C(F)/C(F)=N\N=C/OC | 79.2 ± 0.7 |

Start: CN(O)C1(NO)OCS1

| product | barrier (kcal/mol) |
|---|---|
| C=O.CN(O)C(=S)NO | 27.6 ± 0.6 |
| CN(O)C1(O)NSCO1 | 38.4 ± 0.7 |

Start: CC(C)(C#N)C(O)=S

| product | barrier (kcal/mol) |
|---|---|
| CC(C)(C#N)C(=O)S | 28.9 ± 0.6 |
| CC(C)=C=N.O=C=S | 41.2 ± 0.6 |
| CC(C)C#N.O=C=S | 78.1 ± 0.6 |
| C[C@]1(C#N)C[C@]1(O)S | 81.6 ± 2.1 |